Easiest reactions found, calculated (gas phase, electronic energies; reactants and products apart; from a machine-learned potential)

Reactions of C=CC=C.OC/C=C/CCl
- OC[C@@H]1CC=CC[C@H]1CCl: barrier 95 ± 3 kJ/mol, ΔE = -184 ± 3 kJ/mol  ([4+2] cycloaddition)
- C=C[C@@H](C)[C@H](/C=C\Cl)CO: barrier 156 ± 3 kJ/mol, ΔE = -86 ± 3 kJ/mol  (addition)
- C=C=CCC(CCl)CCO: barrier 189 ± 3 kJ/mol, ΔE = -45 ± 3 kJ/mol  (addition)
- C=CC(C)OC/C=C/CCl: barrier 227 ± 3 kJ/mol, ΔE = -66 ± 3 kJ/mol  (addition)
- C=CCCOC/C=C/CCl: barrier 240 ± 3 kJ/mol, ΔE = -51 ± 3 kJ/mol  (addition)

---

Reactions of FB(F)F.N#C/C=C\CCl
- N#C[C@@H](F)[C@H](CCl)B(F)F: barrier 214 ± 3 kJ/mol, ΔE = 105 ± 3 kJ/mol
- F[B-](F)(F)[NH+]=C=C/C=C/Cl: barrier 229 ± 3 kJ/mol, ΔE = 53 ± 3 kJ/mol  (addition)
- C=CC=C=[N+](Cl)[B-](F)(F)F: barrier 246 ± 9 kJ/mol, ΔE = 174 ± 3 kJ/mol

---

Reactions of C=[O+][O-].CP(C)/C=C/CCl
- CP1(C)(/C=C/CCl)COO1: barrier -20 ± 3 kJ/mol, ΔE = -175 ± 3 kJ/mol  ([3+1] cycloaddition)
- CP(C)[C@@H]1COO[C@H]1CCl: barrier -8 ± 3 kJ/mol, ΔE = -279 ± 3 kJ/mol  ([3+2] cycloaddition)
- CP(C)[C@@H]1OOC[C@H]1CCl: barrier -5 ± 3 kJ/mol, ΔE = -271 ± 3 kJ/mol  ([3+2] cycloaddition)
- C=O.CP(C)(=O)/C=C/CCl: barrier 34 ± 3 kJ/mol, ΔE = -532 ± 3 kJ/mol  (substitution at oxygen)
- CP(/C=C/CCl)CCOO: barrier 95 ± 3 kJ/mol, ΔE = -209 ± 3 kJ/mol  (addition)

---

Reactions of CS[C@@]12CN1[C@]2(Cl)C#CF
- C=N/C(SC)=C(/Cl)C#CF: barrier 127 ± 3 kJ/mol, ΔE = -115 ± 3 kJ/mol
- CS[C]C/N=C(/Cl)C#CF: barrier 136 ± 3 kJ/mol, ΔE = 59 ± 3 kJ/mol
- C=C(/N=C(\Cl)C#CF)SC: barrier 166 ± 3 kJ/mol, ΔE = -130 ± 3 kJ/mol
- CSC1(C(Cl)=C=CF)C=N1: barrier 194 ± 3 kJ/mol, ΔE = -94 ± 3 kJ/mol

---

Reactions of C1=CCC=C1.OC/C=C/CCl
- OC[C@@H]1[C@@H](CCl)[C@H]2C=C[C@@H]1C2: barrier 91 ± 3 kJ/mol, ΔE = -124 ± 3 kJ/mol  ([4+2] cycloaddition)
- OC[C@@H]1[C@@H](CCl)[C@@H]2C=C[C@H]1C2: barrier 95 ± 3 kJ/mol, ΔE = -122 ± 3 kJ/mol  ([4+2] cycloaddition)

---

Reactions of C=CC=C.OB(O)/C=C/CCl
- OB(O)[C@@H]1CC=CC[C@H]1CCl: barrier 92 ± 3 kJ/mol, ΔE = -171 ± 3 kJ/mol  ([4+2] cycloaddition)
- C/C=C\COB(O)/C=C/CCl: barrier 251 ± 3 kJ/mol, ΔE = -29 ± 3 kJ/mol  (addition)

---

Reactions of CC(C)C(O)Br
- Br.CC(C)C=O: barrier 120 ± 2 kJ/mol, ΔE = 55 ± 2 kJ/mol  (loss of hydrogen bromide)
- Br.CC(C)=CO: barrier 166 ± 2 kJ/mol, ΔE = 85 ± 2 kJ/mol  (loss of hydrogen bromide)
- C[C@H](Br)[C@@H](C)O: barrier 272 ± 2 kJ/mol, ΔE = -2 ± 2 kJ/mol
- CC(C)=CBr.O: barrier 335 ± 2 kJ/mol, ΔE = 62 ± 2 kJ/mol  (loss of water)
- CC(C)C(=O)Br.[H][H]: barrier 370 ± 2 kJ/mol, ΔE = 75 ± 2 kJ/mol  (loss of hydrogen)
- CCC.O=CBr: barrier 378 ± 2 kJ/mol, ΔE = 62 ± 2 kJ/mol

---

Reactions of C/C=C/CCl.Oc1ccccc1
- CC[C@@H](CCl)[C@H]1C=CC=CC1=O: barrier 147 ± 4 kJ/mol, ΔE = -20 ± 4 kJ/mol  (addition)

---

Reactions of C/C=C(\Br)C=O.CO[C@@H]1[C@@H]2C[C@@H]21
- C[C@@H](CO[C@@H]1[C@@H]2C[C@@H]21)/C(Br)=C\O: barrier 223 ± 4 kJ/mol, ΔE = -86 ± 4 kJ/mol  (addition)

---

Reactions of CC1=C(C)/C(=C/O)C(=N)C1
- CC1=C(C)C(C=O)=C(N)C1: barrier 24 ± 3 kJ/mol, ΔE = -12 ± 3 kJ/mol  ([1,5] hydrogen shift)
- CC(C)=C(C)/C(C#N)=C/O: barrier 419 ± 3 kJ/mol, ΔE = 59 ± 3 kJ/mol

---

Reactions of C=CCCl.C=[N+]=[N-]
- ClCC1CCN=N1: barrier 55 ± 2 kJ/mol, ΔE = -163 ± 2 kJ/mol  ([3+2] cycloaddition)
- ClCC1CN=NC1: barrier 60 ± 2 kJ/mol, ΔE = -158 ± 2 kJ/mol  ([3+2] cycloaddition)
- C#[N+][N-]C(C)CCl: barrier 149 ± 2 kJ/mol, ΔE = 2 ± 2 kJ/mol  (addition)

---

Reactions of CN1CC(N=N)=C1ON
- C=C(N=N)/C(=N/C)ON: barrier 119 ± 3 kJ/mol, ΔE = -39 ± 3 kJ/mol  (ring opening)
- CN1CC([N+]#N)=C1[O-].N: barrier 128 ± 9 kJ/mol, ΔE = -223 ± 3 kJ/mol  (loss of ammonia)
- CN1C/C(=N/NN)C1=O: barrier 137 ± 9 kJ/mol, ΔE = -220 ± 3 kJ/mol  ([1,5] shift of a group)